Computed reactions and their energies (gas phase, electronic energies; products apart)

Start: CC(C)(C)NC(=S)NN

| product | reaction energy (kcal/mol) |
|---|---|
| CC(C)(C)N/C(S)=N\N | 14.9 ± 0.6 |
| CC(C)(C)[NH2+]/C([S-])=N/N | 18.9 ± 0.6 |
| CC(C)(C)/N=C(\[S-])[NH2+]N | 25.5 ± 0.6 |
| C=C(C)C.N=C(S)NN | 32.4 ± 0.6 |
| CC(C)(C)NC1(S)NN1 | 35.1 ± 0.6 |
| CC1(C)CC(S)(NN)N1 | 28.3 ± 0.6 |
| C.CC(C)=NC(=S)NN | 17.1 ± 0.6 |

Start: CP(C)NC(=S)Nc1ccc(C(F)(F)F)cc1

| product | reaction energy (kcal/mol) |
|---|---|
| CP(C)[NH2+]/C([S-])=N/c1ccc(C(F)(F)F)cc1 | 27.0 ± 1.2 |
| CP(C)N=C=S.Nc1ccc(C(F)(F)F)cc1 | 12.1 ± 1.2 |
| CP(C)NC(=S)/N=C1\C=CC(C(F)(F)F)=CC1 | 29.7 ± 1.2 |

Start: NC(=S)N[SiH3]

| product | reaction energy (kcal/mol) |
|---|---|
| N=C(N)S[SiH3] | 12.1 ± 0.4 |
| N=C=S.N[SiH3] | 23.0 ± 0.4 |
| N/C(S)=N\[SiH3] | 15.6 ± 0.4 |
| N=C(S)N[SiH3] | 13.4 ± 0.4 |
| [NH3+]/C([S-])=N/[SiH3] | 30.3 ± 0.4 |
| N=C([S-])[NH2+][SiH3] | 33.4 ± 0.3 |

Start: NNC(=S)N[SiH3]

| product | reaction energy (kcal/mol) |
|---|---|
| N/N=C(/S)N[SiH3] | 15.2 ± 0.4 |
| NN/C(S)=N\[SiH3] | 19.0 ± 0.4 |
| N[NH2+]/C([S-])=N/[SiH3] | 27.8 ± 0.4 |
| N/N=C(\[S-])[NH2+][SiH3] | 30.0 ± 0.4 |

Start: CC(=O)CNC(=S)NC1CCC1

| product | reaction energy (kcal/mol) |
|---|---|
| CC(=O)C[NH2+]/C([S-])=N/C1CCC1 | 26.4 ± 0.8 |
| CC(=O)C/N=C(\[S-])[NH2+]C1CCC1 | 24.7 ± 0.9 |
| C=C.C=CNC(=S)NCC(C)=O | 24.9 ± 0.8 |
| CCC/C=N/C(=S)NCC(C)=O | -5.6 ± 0.8 |
| CCC/C=N\C(=S)NCC(C)=O | -3.4 ± 0.8 |
| C=C(CC)NC(=S)NCC(C)=O | -3.0 ± 0.8 |

Start: C#CNC(=S)Nc1ccc(C)cc1

| product | reaction energy (kcal/mol) |
|---|---|
| C=C=N.Cc1ccc(N=C=S)cc1 | 3.3 ± 0.9 |
| C=C1N=C(Nc2ccc(C)cc2)S1 | -11.8 ± 0.9 |
| C=C=NC(=S)Nc1ccc(C)cc1 | -8.1 ± 0.9 |
| C#CNC(=S)/N=C1\C=CC(C)=CC1 | 29.4 ± 0.9 |

Start: Nc1ccc(NC(=S)Nc2ccncc2)cc1

| product | reaction energy (kcal/mol) |
|---|---|
| Nc1ccc([NH2+]/C([S-])=N/c2ccncc2)cc1 | 25.0 ± 1.2 |

Start: CC(=O)ONC(=S)NO

| product | reaction energy (kcal/mol) |
|---|---|
| CC(=O)ON/C(S)=N\O | 4.2 ± 0.6 |
| CC1(O)ON/C(=N/O)S1 | 8.5 ± 0.7 |
| CC(=O)O/N=C(\[S-])[NH2+]O | 16.2 ± 0.6 |
| CC1(O)ON/C(=N\O)S1 | 8.9 ± 0.7 |
| CC(=O)OSC(=N)NO | -16.1 ± 0.6 |
| C=C1ONC(S)(NO)O1 | 31.4 ± 0.7 |

Start: CN(C)NC(=S)NCF

| product | reaction energy (kcal/mol) |
|---|---|
| CN(C)/N=C(/S)NCF | 12.6 ± 0.7 |
| CN(C)N/C(S)=N\CF | 16.1 ± 0.6 |
| CN(C)[NH2+]/C([S-])=N/CF | 30.0 ± 0.6 |
| C=NC.N=C(S)NCF | 11.4 ± 0.6 |
| CN(C)/N=C(\[S-])[NH2+]CF | 32.6 ± 0.7 |
| CN(C)NC1=NCS1.F | 30.3 ± 0.6 |
| C=NC(=S)NN(C)C.F | 23.9 ± 0.6 |

Start: CNC(=S)NP(C)C

| product | reaction energy (kcal/mol) |
|---|---|
| CNC(=N)SP(C)C | 8.2 ± 0.6 |
| C/N=C(/S)NP(C)C | 19.7 ± 0.6 |
| C[NH2+]/C([S-])=N/P(C)C | 26.9 ± 0.6 |
| C/N=C(\[S-])[NH2+]P(C)C | 31.1 ± 0.6 |
| C=PC.CNC(=N)S | 50.8 ± 0.6 |
| CSC(=N)NP(C)C | 9.8 ± 0.6 |

Start: NCNC(=S)NCC(=O)O

| product | reaction energy (kcal/mol) |
|---|---|
| NC/N=C(/S)NCC(=O)O | 18.3 ± 0.7 |
| NCNC1(S)NCC(=O)O1 | 17.5 ± 0.7 |
| NCN/C(S)=N\CC(=O)O | 21.0 ± 0.7 |
| C=N.N=C(S)NCC(=O)O | 33.8 ± 0.7 |
| NC[NH2+]/C([S-])=N/CC(=O)O | 24.5 ± 0.7 |
| NC/N=C(\[S-])[NH2+]CC(=O)O | 28.9 ± 0.7 |
| [NH3+]C/N=C(/[S-])NCC(=O)O | 45.2 ± 0.7 |
| NCNC1(S)NC=C(O)O1 | 46.5 ± 0.7 |
| NCNC(=S)NC=C(O)O | 26.1 ± 0.7 |

Start: CCNC(=S)NCl

| product | reaction energy (kcal/mol) |
|---|---|
| CCN/C(S)=N\Cl | 6.9 ± 0.5 |
| CC[NH2+]/C([S-])=N/Cl | 20.3 ± 0.5 |
| CC/N=C(/S)NCl | 20.5 ± 0.5 |
| CC/N=C(\[S-])[NH2+]Cl | 33.5 ± 0.5 |
| C=C.N=C(S)NCl | 38.4 ± 0.5 |
| CCSC(=N)NCl | 10.9 ± 0.5 |